Addition: 10 computed examples (electronic energies, gas phase; relative to the pair in contact; closed-shell steps only; from a machine-learned potential)

(barrier, reaction energy; kcal/mol)
C#C[C-]=C=C.CO | [CH-]=C(C=C=C)OC | 25.4 ± 0.3 | 7.4 ± 0.4
O=C=CB(O)O.O=[N+]=O | O=C=CB(O)O[N+](=O)O | 43.3 ± 2.1 | 0.2 ± 2.1
CP(C)C=C=O.[NH4+] | CP(C)/C=C(/[NH3+])O | 47.0 ± 0.5 | 7.2 ± 0.5
O=C=COC(F)(F)F.[NH4+] | [NH3+]/C(O)=C\OC(F)(F)F | 52.2 ± 0.6 | -6.9 ± 0.6
CC(=O)OC=C=O.[C-]#N | CC([O-])(C#N)OC=C=O | 10.7 ± 0.6 | 2.4 ± 0.7
C=[O+]C.CC(=O)C=C=O | COCOC#CC(C)=[OH+] | 51.9 ± 0.4 | 7.6 ± 0.4
O=C=CC(F)(F)F.[NH4+] | [NH3+]/C(O)=C/C(F)(F)F | 57.8 ± 0.6 | 3.8 ± 0.6
CN(C)/C=C/C1CO1.[OH-] | CN(C)[CH-][C@@H](O)[C@@H]1CO1 | 25.2 ± 0.7 | 19.8 ± 0.6
C#CCC=C=O.[CH2-]C#N | N#CC/C=[C-]\CC=C=O | 17.9 ± 0.7 | -13.0 ± 0.7
CC#[O+].CC(=O)OC=C=O | CC(=O)/[O+]=C(\C)OC=C=O | 0.9 ± 0.4 | -1.6 ± 0.4